Loss of isocyanic acid, calculated reaction energy (gas phase, electronic energies; products apart, ions in contact; closed-shell steps only; machine-learned potential, ±0.7 kcal/mol)

(reaction energy; kcal/mol)
CN(S)OC(Br)OC(N)=O>>CN(S)OC(O)Br.N=C=O  17
NC(F)(N=C=O)C1=NC1>>N=C(F)C1=NC1.N=C=O  14
N#[N+]c1cccc(C(N)=O)c1>>N#[N+]c1ccccc1.N=C=O  9
C[C@@H]1C[C@@]1(C)N=C=O>>CC1=CC1C.N=C=O  41